Calculated reaction energies (gas phase, no zero-point energy; relative to separate molecules; products apart, ions in contact; closed-shell steps only)

C=C(F)C(=N)O.C=C(N)C(=C)F
→ C=C(F)C(=O)NC(C)(N)C(=C)F: ΔE = -1.16 ± 0.04 eV  (addition)
→ C=C(F)C(=N)CC(C)(F)C(=N)O: ΔE = -1.26 ± 0.04 eV  (addition)


CNN/C(C=[SH+])=P(/C)=C/[O-]
→ C=N.CP(C=O)C(=N)CS: ΔE = -0.16 ± 0.03 eV
→ CNN[C@@]1(C=S)[C@H](O)P1C: ΔE = +0.46 ± 0.03 eV
→ C/[NH+]=N\C(=C/S)P(C)C[O-]: ΔE = +1.99 ± 0.09 eV  ([1,4] hydrogen shift)


C/C=C(/C)NC1C=CNC1
→ CC(=N)[C@@H](C)[C@@H]1C=CCN1: ΔE = -0.23 ± 0.03 eV  ([3,3] sigmatropic shift)
→ CCC(C)=N.c1cc[nH]c1: ΔE = -0.44 ± 0.03 eV
→ C/C=C(/C)[N-]C1CC=[NH+]C1: ΔE = +2.07 ± 0.09 eV  ([1,3] hydrogen shift)


C#C[C@@]12SC(=S)O[C@@H]1[C@H]2C
→ C=C=C1SC(=S)OC1C=C: ΔE = -0.39 ± 0.03 eV
→ C[C@H]1C2=C=CSC(=S)O[C@@H]21: ΔE = +1.56 ± 0.03 eV  ([3,3] sigmatropic shift)
→ C#CC1=C(C)C1OC(=S)S: ΔE = +1.32 ± 0.03 eV
→ C#CC1(SC(O)=S)C=C1C: ΔE = +1.18 ± 0.03 eV
→ C=C=c1sc(=S)o/c1=C/C: ΔE = -0.61 ± 0.03 eV


C=CO[B-](O)(O)CS(=O)(=O)Cl
→ C=COB(O)O.C=S(=O)([O-])Cl: ΔE = +0.36 ± 0.03 eV  (dissociation)


C=C1C(=O)CC(=N)C1SCC
→ CC1=CC(=N)CC1=O.CC=S: ΔE = +0.54 ± 0.03 eV
→ N=C1CC(=O)[C@@H]2CCCS[C@H]12: ΔE = -0.79 ± 0.03 eV


CC1NC[SiH2]1.CN1C=NOC1
→ CC1NC/N=C/N(C)CO[SiH2]1: ΔE = -3.84 ± 0.03 eV


CS[C@@H]1N=C(C)[Si@@](C)(S)N1
→ CS[C@@H]1N=C(C)[Si@@](C)([S-])[NH2+]1: ΔE = +0.45 ± 0.03 eV  ([1,3] hydrogen shift)
→ C=S.C[C@@H]1N=CN[Si@]1(C)S: ΔE = +1.05 ± 0.03 eV
→ C.CSC1N=C(C)[Si](=S)N1: ΔE = +0.69 ± 0.03 eV  (loss of methane)
→ C/C=N/C(N[Si](C)=S)SC: ΔE = +0.50 ± 0.03 eV
→ CSc1nc(C)[si](C)[nH]1.S: ΔE = +2.31 ± 0.03 eV  (loss of hydrogen sulfide)
→ C=C1N[C@@H](SC)N[Si@]1(C)S: ΔE = +0.32 ± 0.03 eV  ([1,3] hydrogen shift)


NC1C=C1Br.NC1CCCP1
→ N[C@@H]1[C-](Br)[C@@H]1[NH2+][C@H]1CCCP1: ΔE = +0.30 ± 0.03 eV  (addition)


C=CC(O)(CC)N=C
→ C#N.C/C=C(\O)CC: ΔE = 0.00 ± 0.02 eV  (loss of hydrogen cyanide)
→ C=C.C=N/C(O)=C\C: ΔE = +0.95 ± 0.02 eV  (loss of ethylene)
→ C#C.CC/C(O)=N/C: ΔE = +1.22 ± 0.02 eV  (loss of acetylene)
→ CCC1=NCCC1O: ΔE = -0.91 ± 0.02 eV
→ C=CC(=O)CC.C=N: ΔE = +0.41 ± 0.02 eV
→ C=CC(=O)N=C.CC: ΔE = +0.26 ± 0.02 eV  (loss of ethane)
→ C=C.C=NC(=O)CC: ΔE = +0.37 ± 0.02 eV  (loss of ethylene)


CO[C@@H](C)[C@@]12N[C@]1(C)[C@@H]2O
→ COC(C)/C(=C\O)C(C)=N: ΔE = -2.08 ± 0.03 eV
→ COC(C)C(=N)/C(C)=C/O: ΔE = -1.78 ± 0.03 eV
→ COC(C)[C]N/C(C)=C\O: ΔE = -0.02 ± 0.03 eV
→ C=C1[C@H](O)[C@@]1(N)[C@H](C)OC: ΔE = -0.45 ± 0.03 eV


CC(=S)/N=C/Cl.NC1C=C(Cl)C1
→ CC1=N[C@@H](Cl)[C@@H]2[C@@H](N)C[C@]2(Cl)S1: ΔE = -1.95 ± 0.04 eV  ([4+2] cycloaddition)
→ C/C(=N/CCl)SC1=C(Cl)CC1N: ΔE = -0.92 ± 0.04 eV  (addition)
→ C=C(/N=C/Cl)S[C@H]1[C@H](Cl)C[C@@H]1N: ΔE = -0.98 ± 0.04 eV  (addition)
→ C/C(S)=N/[C@@H](Cl)[C@@H]1C(Cl)=C[C@H]1N: ΔE = -1.00 ± 0.04 eV  (addition)